Calculated reactions, lowest barriers found (electronic energies, gas phase; relative to the pair in contact; products in contact; from a machine-learned potential, ±3 kJ/mol)

# COC(=O)CCCl.[C-]#N
→ C#N.C=CC(=O)OC.[Cl-]: activation energy 47 kJ/mol; ΔE -37 kJ/mol
→ COC(=O)CCC#N.[Cl-]: activation energy 65 kJ/mol; ΔE -156 kJ/mol
→ [C-]#[N+]CCC(=O)OC.[Cl-]: activation energy 78 kJ/mol; ΔE -62 kJ/mol
→ CC#N.O=C([O-])CCCl: activation energy 263 kJ/mol; ΔE -121 kJ/mol